Calculated relative energies of isomers, kJ/mol (gas phase, no zero-point energy; best shapes found; ±2 kJ/mol)

| isomer | energy |
|---|---|
| C=C(Cl)C(=S)NC | 0 |
| C=C(NC)C(=S)Cl | 49 |
| CNC1(Cl)CC1=S | 155 |
| CNC1=CC1(S)Cl | 189 |
| CN[C@@]12C[C@]1(Cl)S2 | 195 |